Lowest calculated barriers found (gas phase, electronic energies; relative to separate molecules; products apart, ions in contact; closed-shell steps only)

Reactions of C[C@@H]([C@@H](C)F)[C@@H](C)C(=O)O
1. C=C[C@H](C)[C@@H](C)C(=O)O.F; Ea = 58.4 ± 0.7 kcal/mol, ΔE = 16.8 ± 0.7 kcal/mol  (loss of hydrogen fluoride)
2. CC[C@@H](C)[C@@H](C)F.O=C=O; Ea = 74.7 ± 0.7 kcal/mol, ΔE = -4.3 ± 0.7 kcal/mol  (loss of carbon dioxide)

---

Reactions of NO[C@@H]1C[C@@H]2CO[C@@H]21
1. C=CCC(C=O)ON; Ea = 37.4 ± 2.1 kcal/mol, ΔE = -23.9 ± 0.6 kcal/mol
2. N[C@H]1OC[C@H]1CC=O; Ea = 53.8 ± 2.1 kcal/mol, ΔE = -59.7 ± 0.6 kcal/mol
3. C=O.NOC1C=CC1; Ea = 67.6 ± 0.6 kcal/mol, ΔE = 14.1 ± 0.6 kcal/mol  (retro-[2+2] cycloaddition)

---

Reactions of BC[C@@H]1C[C@@](C)(N)OCO1
1. BCC(CC(C)=N)OCO; Ea = 52.7 ± 0.7 kcal/mol, ΔE = 9.9 ± 0.7 kcal/mol
2. BC/C=C/C(C)(N)OCO; Ea = 80.8 ± 0.7 kcal/mol, ΔE = 14.8 ± 0.7 kcal/mol

---

Reactions of CCN(CC)CC(C)(C)O
1. C=C.CCNCC(C)(C)O; Ea = 70.8 ± 0.7 kcal/mol, ΔE = 17.7 ± 0.7 kcal/mol  (loss of ethylene)
2. C.CCN(CC)CC(C)=O; Ea = 86.4 ± 0.7 kcal/mol, ΔE = 8.1 ± 0.7 kcal/mol  (loss of methane)

---

Reactions of CC1=CNOC1.N[C@@H]1SC[C@H]1F
1. C[C@]1(N[C@@H]2SC[C@H]2F)CNOC1; Ea = 60.5 ± 0.8 kcal/mol, ΔE = -18.7 ± 0.8 kcal/mol  (addition)

---

Reactions of CCCCOC=C(C)C
1. C=CCC.CC(C)C=O; Ea = 50.8 ± 0.4 kcal/mol, ΔE = 8.3 ± 0.4 kcal/mol
2. CC(C)[C@@H]1OCC[C@H]1C; Ea = 91.7 ± 0.4 kcal/mol, ΔE = -15.8 ± 0.4 kcal/mol
3. CC(C)=CCCCCO; Ea = 108.5 ± 0.4 kcal/mol, ΔE = -4.6 ± 0.4 kcal/mol
4. C/C=C(\C)OCCCC; Ea = 134.2 ± 0.4 kcal/mol, ΔE = -0.1 ± 0.4 kcal/mol

---

Reactions of CC1C(=S)N(Br)C(F)=C1Cl
1. CC1C(SBr)=NC(F)=C1Cl; Ea = 25.8 ± 2.1 kcal/mol, ΔE = -19.3 ± 0.7 kcal/mol  ([1,3] shift of a group)

---

Reactions of C/C(O)=[NH+]/C(C)(C)C
1. C.CC(=O)[NH+]=C(C)C; Ea = 54.8 ± 0.6 kcal/mol, ΔE = 16.2 ± 0.6 kcal/mol  (loss of methane)
2. C.CC(=[OH+])N=C(C)C; Ea = 83.5 ± 0.6 kcal/mol, ΔE = 24.6 ± 0.6 kcal/mol  (loss of methane)
3. C=C=[NH+]C(C)(C)C.O; Ea = 84.7 ± 0.6 kcal/mol, ΔE = 37.5 ± 0.6 kcal/mol  (loss of water)